Loss of acetylene: 4 computed examples (gas phase, electronic energies; products apart; closed-shell steps only; ±3 kJ/mol)

reaction energy in kJ/mol
C#CC(O)(S)/C=C/C → C#C.C/C=C/C(O)=S: 11
C#C[C@@H](C)[C@@H](C)CCCF → C#C.C=CC(C)CCCF: 118
C=CN(C)C(=C)C(Cl)CC → C#C.CCC(Cl)/C(C)=N/C: 134
C=CCC(CC)(CC)CO → C#C.CCC(C)(CC)CO: 157